Calculated reactions, lowest barriers found (gas phase, electronic energies; reactants and products apart; closed-shell steps only)

C=C(O)C1(CN)CCC1
* C=N.CC(O)=C1CCC1, activation energy 2.38 ± 0.03 eV, ΔE = 1.14 ± 0.03 eV
* C=CC/C(CN)=C(\C)O, activation energy 2.48 ± 0.09 eV, ΔE = -0.20 ± 0.03 eV
* CC(=O)C1(CN)CCC1, activation energy 2.59 ± 0.03 eV, ΔE = -0.34 ± 0.03 eV
* C#CC1(CN)CCC1.O, activation energy 3.46 ± 0.03 eV, ΔE = 1.39 ± 0.03 eV

CCSC(=O)C(=O)C(F)(F)F
* C=C.O=C(C(O)=S)C(F)(F)F, activation energy 2.37 ± 0.03 eV, ΔE = 1.34 ± 0.03 eV
* CCOC(=S)C(=O)C(F)(F)F, activation energy 2.58 ± 0.03 eV, ΔE = 0.53 ± 0.03 eV

C=C1OC1N.CC1(O)CN1F
* C=C1OC1N.CC(=O)CNF, activation energy 1.35 ± 0.03 eV, ΔE = -0.87 ± 0.03 eV

CC1=C(C)SCNN1
* C=N.CC(=N)C(C)=S, activation energy 1.51 ± 0.03 eV, ΔE = 0.45 ± 0.03 eV
* [CH2-]/[NH+]=N/C(C)=C(/C)S, activation energy 1.97 ± 0.03 eV, ΔE = 1.29 ± 0.02 eV
* C=NNC(C)C(C)=S, activation energy 2.66 ± 0.03 eV, ΔE = 0.49 ± 0.03 eV
* CN/N=C(/C)C(C)=S, activation energy 3.46 ± 0.03 eV, ΔE = 0.45 ± 0.03 eV

C/C=C(/C)C(=C=O)C=N
* C=C/C(C)=C(/C=N)C=O, activation energy 1.39 ± 0.03 eV, ΔE = 0.13 ± 0.03 eV
* CC1=C(C=N)C(=O)CC1, activation energy 2.92 ± 0.03 eV, ΔE = -1.16 ± 0.03 eV

CC1N=C(F)C(=S)O1
* C/C=N\C1(F)SC1=O, activation energy 1.80 ± 0.03 eV, ΔE = 1.25 ± 0.02 eV
* C=C/N=C(/F)C(O)=S, activation energy 2.34 ± 0.03 eV, ΔE = 0.89 ± 0.02 eV
* Cc1[nH+]c(F)c([S-])o1, activation energy 2.81 ± 0.03 eV, ΔE = 1.06 ± 0.02 eV
* Cc1nc(F)c(S)o1, activation energy 3.26 ± 0.03 eV, ΔE = 0.04 ± 0.02 eV

N=C1PCCC1=O
* NC1=PCCC1=O, activation energy 2.40 ± 0.02 eV, ΔE = -0.60 ± 0.02 eV
* OC12CCPC1=N2, activation energy 2.55 ± 0.02 eV, ΔE = 2.05 ± 0.02 eV
* N#CPCC[C]O, activation energy 2.91 ± 0.02 eV, ΔE = 2.35 ± 0.02 eV
* N=C1PCC=C1O, activation energy 3.20 ± 0.02 eV, ΔE = -0.04 ± 0.02 eV
* N=C1P2CCC12O, activation energy 3.31 ± 0.02 eV, ΔE = 1.39 ± 0.02 eV
* C=PC(=N)C(C)=O, activation energy 3.47 ± 0.09 eV, ΔE = 0.74 ± 0.02 eV
* N#CC(=O)CCP, activation energy 3.64 ± 0.03 eV, ΔE = 0.39 ± 0.02 eV

C=CC(=S)C(C)(O)Cl
* CC(O)(Cl)C1=CCS1, activation energy 1.30 ± 0.02 eV, ΔE = 0.05 ± 0.02 eV
* C=CC(=S)C(C)=O.Cl, activation energy 1.39 ± 0.02 eV, ΔE = 0.28 ± 0.02 eV
* C=CC(=S)C(=C)O.Cl, activation energy 1.52 ± 0.03 eV, ΔE = 0.49 ± 0.02 eV
* CC(=O)[C@]1(Cl)S[C@H]1C, activation energy 2.30 ± 0.02 eV, ΔE = -0.47 ± 0.02 eV
* CC(=O)Cl.CC=C=S, activation energy 2.34 ± 0.02 eV, ΔE = 0.38 ± 0.02 eV
* C=C=C(S)C(C)(O)Cl, activation energy 2.73 ± 0.03 eV, ΔE = 0.51 ± 0.02 eV
* C=CC(=S)C(O)CCl, activation energy 2.77 ± 0.02 eV, ΔE = 0.08 ± 0.02 eV
* C.C=CC(=S)C(=O)Cl, activation energy 3.86 ± 0.02 eV, ΔE = 0.42 ± 0.02 eV

CPCC(C)C.CSN1C2=CC21
* CSN1C=CC1P(C)CC(C)C, activation energy 0.51 ± 0.04 eV, ΔE = -3.41 ± 0.04 eV
* CP[C@H](C(C)C)[C@@H]1C=CN1SC, activation energy 1.38 ± 0.04 eV, ΔE = -3.12 ± 0.04 eV
* CSN1[C]C1CCPCC(C)C, activation energy 2.51 ± 0.09 eV, ΔE = -1.53 ± 0.04 eV

C#CC1=NC(Cl)N(C)S1
* C#C/C=N/C(Cl)[N+](=C)[S-], activation energy 2.81 ± 0.03 eV, ΔE = 1.29 ± 0.03 eV
* C#CC(=S)NC(Cl)N=C, activation energy 3.25 ± 0.09 eV, ΔE = -0.03 ± 0.03 eV
* C#CC(=S)/N=C(/Cl)NC, activation energy 3.28 ± 0.03 eV, ΔE = -0.33 ± 0.03 eV
* C#CC(=S)N/C(Cl)=N\C, activation energy 3.72 ± 0.03 eV, ΔE = -0.08 ± 0.03 eV

CN[C@H]1N[C@]1(O)C(C)=O
* CN/C=[NH+]\C(O)=C(/C)[O-], activation energy 1.56 ± 0.03 eV, ΔE = 0.67 ± 0.03 eV
* CN/C=[NH+]\C(O)=C(\C)[O-], activation energy 1.67 ± 0.03 eV, ΔE = 0.44 ± 0.03 eV
* CNC(N)C(=O)C(C)=O, activation energy 2.06 ± 0.03 eV, ΔE = -0.54 ± 0.03 eV
* CNC1N=C1C(C)=O.O, activation energy 2.87 ± 0.03 eV, ΔE = 1.27 ± 0.03 eV

O=C1O[C@H]2C[C@H]2S1
* C=CC=S.O=C=O, activation energy 2.11 ± 0.02 eV, ΔE = -0.41 ± 0.02 eV
* C=CC=O.O=C=S, activation energy 2.32 ± 0.02 eV, ΔE = -0.17 ± 0.02 eV
* Cc1csc(=O)o1, activation energy 2.82 ± 0.09 eV, ΔE = -0.81 ± 0.02 eV
* C=C1COC(=O)S1, activation energy 3.14 ± 0.03 eV, ΔE = -0.41 ± 0.02 eV
* O=C(O)SC1C=C1, activation energy 3.76 ± 0.02 eV, ΔE = 1.33 ± 0.02 eV
* O=C(S)OC1C=C1, activation energy 3.82 ± 0.02 eV, ΔE = 1.61 ± 0.02 eV